Computed reactions, easiest found (gas phase, electronic energies; products apart; ±0.6 kcal/mol)

C/N=C(\C)OC(C)=O

| product | reaction energy (kcal/mol) | barrier (kcal/mol) | kind |
|---|---|---|---|
| C=C=O.CNC(C)=O | +15.4 | 34.3 | loss of ketene |
| C=C1OC(C)(O)N1C | +22.3 | 67.3 |  |
| C=C(O)O/C(C)=N/C | +19.6 | 75.3 | [1,3] hydrogen shift |

C/C(F)=C(\O)OCS

| product | reaction energy (kcal/mol) | barrier (kcal/mol) | kind |
|---|---|---|---|
| C=S.CC(F)C(=O)O | -9.8 | 30.8 |  |
| CC(F)=C=O.OCS | +23.7 | 46.6 |  |
| C=S.CC(F)=C(O)O | +15.5 | 49.5 |  |
| CC(F)C(=O)OCS | -27.6 | 53.1 | [1,3] hydrogen shift |
| C=C=C(O)OCS.F | +29.2 | 78.7 | loss of hydrogen fluoride |